Lowest calculated barriers found (electronic energies, gas phase; products apart)

From CSCOC(=O)C(C)(N)F

| product | barrier (kcal/mol) | reaction energy (kcal/mol) | kind |
|---|---|---|---|
| CSCOC(=O)C(C)=N.F | 46.5 ± 0.7 | 16.4 ± 0.7 | loss of hydrogen fluoride |
| CSCO[C@]1(O)N[C@@]1(C)F | 65.8 ± 0.7 | 38.8 ± 0.7 |  |
| CSCO[C@]1(O)N[C@]1(C)F | 68.7 ± 0.7 | 36.9 ± 0.7 |  |
| CC(=N)F.CSCO.[C-]#[O+] | 70.8 ± 0.7 | 28.4 ± 0.7 |  |
| C=C(N)C(=O)OCSC.F | 80.9 ± 0.7 | 14.7 ± 0.7 | loss of hydrogen fluoride |
| C=S.COC(=O)C(C)(N)F | 91.9 ± 2.1 | 26.3 ± 0.7 |  |
| C.CSCOC(=O)C(=N)F | 114.2 ± 0.7 | 21.1 ± 0.7 | loss of methane |